Addition, calculated (gas phase, electronic energies; relative to separate molecules; closed-shell steps only)

barrier, reaction energy in kcal/mol
O=C1CC(F)C1.O=NSC1=NC1>>O=NSC1=CN1[C@]1(O)C[C@H](F)C1  37.0 ± 0.8  20.0 ± 0.8
B/C=C(/O)Cl.C=CN>>BCC(O)(Cl)CC=N  21.1 ± 0.6  -20.1 ± 0.6
C=CCC(=C)C.S=CBr>>C=CCC(=C)CSCBr  20.4 ± 0.7  -21.0 ± 0.6
CC=C=C(O)F.N/C=C(\Cl)ON>>CC#C[C@@](O)(F)[C@H](N)[C@@H](Cl)ON  31.8 ± 0.8  -32.5 ± 0.9
CC(S)C(=O)O.CPC1=C(Br)C1>>CP[C@@H]1C[C@@]1(Br)OC(=O)[C@@H](C)S  24.6 ± 0.8  -33.1 ± 0.8
CC1=C(N)C1N.OC1C=NC1>>CC1([C@@H]2NC[C@H]2O)C(N)=C1N  19.1 ± 0.8  -23.5 ± 0.8
C/N=C/N=C\N.CO[C@@H]1S[C@H]1N>>CO[C@@H]1S[C@H]1NN(C)/C=N\CN  79.1 ± 2.2  28.6 ± 0.8
C1NSS1.O=C1COON1>>OC1(N2CSS2)COON1  26.2 ± 0.7  -11.3 ± 0.7
C#COCCO.FC1(CCl)CN1>>OCCO/[C-]=C/[NH+]1CC1(F)CCl  40.1 ± 0.9  22.4 ± 0.8
C/N=N/C1=CS1.COC1(F)CS1>>CN/N=C1/S[C@@H]1[C@H]1S[C@@]1(F)OC  42.6 ± 2.2  -51.4 ± 0.8